Isomers by computed energy, kcal/mol (gas phase, no zero-point energy; best shapes found; machine-learned potential, ±0.5 kcal/mol)

CC(=O)NC(C)=O  0.0
CC(=O)/N=C(/C)O  8.0
C=C(O)NC(C)=O  17.1
C=C(O)/N=C(\C)O  30.4
C=C(O)NC(=C)O  45.3
C=C([OH2+])/N=C(/C)[O-]  77.8

---

CC#CC1CCCCC1  0.0
C=CCCC(C)C#CC  21.0
C1=C(C2CCCCC2)C1  22.3